Ring closure (ring of 5), calculated (gas phase, electronic energies; from a machine-learned potential)

barrier, reaction energy in kcal/mol
NOC(=O)/N=C(/Cl)Br → [O-]C1=NC(Cl)(Br)[NH2+]O1: 18.4 ± 0.6, 12.4 ± 0.6
C=NC(=C)C1COCC=N1 → C=C1[N-]C[N+]2=CCOCC12: 29.0 ± 0.8, 28.0 ± 0.7
CC(N)COC(=C=O)CF → C[C@H]1CO[C@]([C-]=O)(CF)[NH2+]1: 38.1 ± 0.8, 30.1 ± 0.7
C#CN(C)C(=C)Br → C[N+]1=C(Br)CC=[C-]1: 38.1 ± 0.5, 5.8 ± 0.5
C/C([O-])=C\C(=O)Cc1ccc(F)cc1 → CC(=O)[C@H]1C(=O)CC2=C[CH-]C(F)=C[C@H]21: 43.5 ± 1.0, 37.9 ± 1.1